Easiest reactions found, calculated (electronic energies, gas phase; products apart; closed-shell steps only; machine-learned potential)

reaction, barrier, reaction energy (kcal/mol)
CCC(=O)OC(C)=O -> C=C=O.CCC(=O)O | 39.2 ± 0.3 | 25.4 ± 0.3
CCC(=O)OC(C)=O -> CC(=O)O.CC=C=O | 39.9 ± 0.3 | 26.8 ± 0.3
CCC(=O)OC(C)=O -> CCC(C)=O.O=C=O | 71.1 ± 0.3 | -7.2 ± 0.3
CCC(=O)OC(C)=O -> C=C(O)OC(=O)CC | 74.8 ± 0.3 | 20.5 ± 0.3
O=C(C[SiH3])OC(=O)C[N+](=O)[O-] -> C=[N+]([O-])OC(=O)C[SiH3].O=C=O | 41.1 ± 0.8 | -0.1 ± 0.8
O=C(C[SiH3])OC(=O)C[N+](=O)[O-] -> C=[N+]([O-])OC(=O)OC(=O)C[SiH3] | 57.8 ± 0.8 | 16.3 ± 0.8
O=C(C[SiH3])OC(=O)C[N+](=O)[O-] -> O=C(/C=[N+](\[O-])O)OC(=O)C[SiH3] | 59.6 ± 0.8 | 12.4 ± 0.8
O=C(C[SiH3])OC(=O)C[N+](=O)[O-] -> O=C(/C=[N+](/[O-])O)OC(=O)C[SiH3] | 59.8 ± 0.8 | 5.6 ± 0.8
O=C(C[SiH3])OC(=O)C[N+](=O)[O-] -> O=NOCC(=O)OC(=O)C[SiH3] | 68.9 ± 0.8 | 1.7 ± 0.8
N#CCC(=O)OC(=O)CCCl -> N#CC=C=O.O=C(O)CCCl | 34.5 ± 0.8 | 21.2 ± 0.8
N#CCC(=O)OC(=O)CCCl -> N#CCC(=O)O.O=C=CCCl | 38.3 ± 0.8 | 25.5 ± 0.8
N#CCC(=O)OC(=O)CCCl -> N#CCC(=O)O/C(O)=C\CCl | 75.4 ± 0.8 | 16.4 ± 0.8
NCCC(=O)OC(=O)CCCO -> NC/C=C(\O)OC(=O)CCCO | 53.1 ± 0.8 | 18.1 ± 0.8
NCCC(=O)OC(=O)CCCO -> CCCOC(=O)OC(=O)CCN | 90.0 ± 0.8 | -5.9 ± 0.8
NCCC(=O)OC(=O)CCCO -> NCCC(=O)OCCCO.[C-]#[O+] | 93.8 ± 0.8 | 14.4 ± 0.8
NCCC(=O)OC(=O)CCCO -> C=O.CCC(=O)OC(=O)CCN | 98.0 ± 0.8 | 19.0 ± 0.8
C#CCCC(=O)OC(=O)CC -> C#CCCC(=O)O.CC=C=O | 41.6 ± 0.4 | 26.9 ± 0.5
C#CCCC(=O)OC(=O)CC -> C=C=COC(=C)OC(=O)CC | 61.9 ± 0.5 | 30.9 ± 0.4
C#CCCC(=O)OC(=O)CC -> C#CCCC(=O)O/C(O)=C\C | 76.8 ± 0.4 | 17.2 ± 0.4
C#CCCC(=O)OC(=O)CC -> CCC(=O)OC12CCC1=CO2 | 91.2 ± 0.4 | 47.7 ± 0.4
CC(=O)OC(=O)CN -> CC1(O)NCC(=O)O1 | 35.8 ± 0.6 | -3.1 ± 0.6
CC(=O)OC(=O)CN -> C=C=O.NCC(=O)O | 39.1 ± 0.6 | 25.5 ± 0.6
CC(=O)OC(=O)CN -> CC(=O)O.NC=C=O | 41.2 ± 0.6 | 30.4 ± 0.6
CC(=O)OC(=O)CN -> CC(=O)CN.O=C=O | 70.8 ± 0.6 | -7.6 ± 0.6
CC(=O)OC(=O)CN -> CC(=O)O/C(O)=C\N | 74.8 ± 0.6 | 14.9 ± 0.6
CC(=O)OC(=O)CN -> C=C(O)OC(=O)CN | 76.7 ± 0.6 | 20.1 ± 0.6
CCCC(=O)OC(=O)CCCO -> CCCC(=O)O.O=C1CCCO1 | 35.4 ± 0.5 | -6.2 ± 0.5
CCCC(=O)OC(=O)CCCO -> C=CCC(=O)OC(=O)CCC.O | 73.2 ± 0.5 | 13.2 ± 0.5
CCCC(=O)OC(=O)CCCO -> O=CCCCOC(=O)CCCO | 96.9 ± 0.5 | 12.5 ± 0.5
CCCC(=O)OC(=O)CCCO -> CCCC(=O)OC(=O)CC(C)O | 110.3 ± 0.5 | -4.0 ± 0.5
Cc1ccc(CC(=O)OC(=O)CN)cc1 -> Cc1ccc(CC2(O)NCC(=O)O2)cc1 | 35.4 ± 1.1 | -6.0 ± 1.1
CC(C)(C)CC(=O)OC(=O)CC(F)F -> CC(C)(C)CC(=O)OC(=O)/C=C/F.F | 65.4 ± 1.0 | 20.1 ± 1.0
CC(C)(C)CC(=O)OC(=O)CC(F)F -> CC(C)(C)CC(=O)CC(F)F.O=C=O | 84.9 ± 1.0 | -7.7 ± 1.0
O=C(CF)OC(=O)Cc1cccs1 -> O=C(O)Cc1cccs1.O=C=CF | 43.5 ± 0.9 | 37.6 ± 0.9
O=C(CF)OC(=O)Cc1cccs1 -> O=C(Cc1cccs1)O/C(O)=C\F | 75.1 ± 0.9 | 17.6 ± 0.9
CC(=O)OCC(=O)OC(C)=O -> C=C=O.CC(=O)OCC(=O)O | 38.8 ± 0.5 | 25.9 ± 0.5
CC(=O)OCC(=O)OC(C)=O -> CC(=O)O.CC(=O)OC=C=O | 43.4 ± 0.4 | 33.2 ± 0.5
CC(=O)OCC(=O)OC(C)=O -> CC(=O)O/C=C(/O)OC(C)=O | 75.8 ± 0.5 | 18.9 ± 0.4
CC(=O)OCC(=O)OC(C)=O -> C=C(O)OC(=O)COC(C)=O | 75.9 ± 0.5 | 20.0 ± 0.4
CC(=O)OCC(=O)OC(C)=O -> C=C=O.CC(=O)OC(=O)CO | 78.7 ± 0.5 | 38.6 ± 0.4
CC(=O)OCC(=O)OC(C)=O -> CC(=O)O/C=C(\O)OC(C)=O | 83.5 ± 0.4 | 19.0 ± 0.4
CC(=O)OCC(=O)OC(C)=O -> CC(=O)CC(=O)OCC(=O)O | 86.8 ± 0.5 | 0.4 ± 0.4
O=C(CCCl)OC(=O)Cc1ccc(C(F)(F)F)cc1 -> C=CC(=O)OC(=O)Cc1ccc(C(F)(F)F)cc1.Cl | 61.1 ± 1.3 | 19.9 ± 1.3